Easiest reactions found, calculated (gas phase, no zero-point energy; products apart; ±0.6 kcal/mol)

C=C/C(=C/C)OC(=C)N

| product | reaction energy (kcal/mol) | barrier (kcal/mol) | kind |
|---|---|---|---|
| CC=C=CCCC(N)=O | -15.8 | 39.7 | [3,3] sigmatropic shift |
| C/C=C1\OC(=N)CC1C | -28.9 | 49.6 |  |
| C=C=C=CC.CC(N)=O | +14.6 | 62.8 |  |
| C=C/C(O)=C/C.C=C=N | +23.2 | 66.8 |  |


O=C(CO)P1CCO1

| product | reaction energy (kcal/mol) | barrier (kcal/mol) | kind |
|---|---|---|---|
| C=C.O=PC(=O)CO | +20.6 | 42.0 | retro-[2+2] cycloaddition |
| OC1(P2CCO2)CO1 | +19.3 | 55.0 |  |
| C=O.C=PC(=O)CO | +33.8 | 66.3 | retro-[2+2] cycloaddition |
| O=CCPC(=O)CO | +0.1 | 81.7 |  |


CCCOC(Cl)C(=O)OCN

| product | reaction energy (kcal/mol) | barrier (kcal/mol) | kind |
|---|---|---|---|
| C=N.CCCOC(Cl)C(=O)O | +20.8 | 26.8 |  |
| C=CC.NCOC(=O)C(O)Cl | +12.7 | 68.3 | loss of propene |
| C[C@@H]1CO[C@H](Cl)[C@@]1(O)OCN | +3.7 | 86.2 |  |